Computed reactions, easiest found (electronic energies, gas phase; products apart; closed-shell steps only)

reaction, barrier, reaction energy (kJ/mol)
CN/C=C(/C)C#CCCl -> C/N=C/C(C)=C=CCCl | 180 ± 3 | -17 ± 3
CN/C=C(/C)C#CCCl -> CNCC(C)=C=C=CCl | 331 ± 3 | +69 ± 3
CN/C=C(/C)C#CCCl -> CC1=C=C(CCl)CNC1 | 348 ± 9 | +43 ± 3
N[C@H]([C@H](O)CO)C(N)(N)[SiH3] -> N[C@@H]1[C@@H](CO)O[SiH2]C1(N)N.[H][H] | 184 ± 3 | -36 ± 3
N[C@H]([C@H](O)CO)C(N)(N)[SiH3] -> N.N=C([SiH3])[C@H](N)[C@H](O)CO | 233 ± 3 | +42 ± 3
N[C@H]([C@H](O)CO)C(N)(N)[SiH3] -> C=C(O)C(N)C(N)(N)[SiH3].O | 319 ± 3 | +24 ± 3
N[C@H]([C@H](O)CO)C(N)(N)[SiH3] -> N/C(=C\CO)C(N)(N)[SiH3].O | 323 ± 3 | +40 ± 3
N[C@H]([C@H](O)CO)C(N)(N)[SiH3] -> NC(CCO)C(N)(N)[SiH2]O | 323 ± 3 | -169 ± 3
N[C@H]([C@H](O)CO)C(N)(N)[SiH3] -> NC(/C=C/O)C(N)(N)[SiH3].O | 328 ± 3 | +56 ± 3
N[C@H]([C@H](O)CO)C(N)(N)[SiH3] -> NCC(N)(N)[SiH3].O=CCO | 392 ± 3 | +74 ± 3
CC/C=C(\N)C(=O)C(C)Cl -> CC[C@H]1C(=N)[C@]1(O)[C@H](C)Cl | 209 ± 3 | +141 ± 3
CC/C=C(\N)C(=O)C(C)Cl -> CC/C=C(N)/C(O)=C(/C)Cl | 288 ± 3 | +66 ± 3
CC/C=C(\N)C(=O)C(C)Cl -> C.C=CC(=N)C(=O)C(C)Cl | 289 ± 9 | +97 ± 3
CC/C=C(\N)C(=O)C(C)Cl -> CCCC(=N)C(=O)C(C)Cl | 317 ± 3 | +15 ± 3
CC/C=C(\N)C(=O)C(C)Cl -> C=CCl.CCCC(N)=C=O | 326 ± 9 | +187 ± 3
C=C=C(C=S)NS -> C=C/C(C=S)=[NH+]\[S-] | 101 ± 2 | -81 ± 2
C=C=C(C=S)NS -> C#C/C(=C\S)NS | 146 ± 2 | +26 ± 2
C=C=C(C=S)NS -> C#CC(=N)C=S.S | 249 ± 9 | +52 ± 2
N=NCC(=C=C(F)C=O)SN -> C=C(/C=C(/F)C=O)SN.N#N | 28 ± 3 | -295 ± 3
N=NCC(=C=C(F)C=O)SN -> C=C(/C=C(\F)C=O)SN.N#N | 31 ± 3 | -300 ± 3
N=NCC(=C=C(F)C=O)SN -> C=NNC(F)(C#CSN)C=O | 152 ± 3 | 0 ± 3
N=NCC(=C=C(F)C=O)SN -> [NH-]/[NH+]=C/C(=C=C(F)C=O)SN | 206 ± 3 | +40 ± 3
N=NCC(=C=C(F)C=O)SN -> N=NC/C(=C\C(F)=C/[O-])[S+]=N | 329 ± 9 | -17 ± 3
C/N=C(/C)C1=CCC1C -> C=N/C(C)=C1\CCC1C | 146 ± 3 | +1 ± 3
C/N=C(/C)C1=CCC1C -> C=CC(=C/C)/C(C)=N\C | 146 ± 3 | -40 ± 3
C/N=C(/C)C1=CCC1C -> C=NC(C)=C=CCCC | 301 ± 9 | +38 ± 3
C/N=C(/C)C1=CCC1C -> C.C/N=C(/C)C1=CC=C1 | 407 ± 9 | +229 ± 3
C[C@H]1O[C@@H]1C(=O)CN -> CCC(=O)C(=O)CN | 237 ± 9 | -89 ± 2
C[C@H]1O[C@@H]1C(=O)CN -> CC(=O)CC(=O)CN | 248 ± 9 | -106 ± 2
C[C@H]1O[C@@H]1C(=O)CN -> C=CC(O)C(=O)CN | 268 ± 2 | -30 ± 2
C[C@H]1O[C@@H]1C(=O)CN -> CC1O/C1=C(/O)CN | 306 ± 2 | +85 ± 2
C[C@H]1O[C@@H]1C(=O)CN -> CC(=O)/C=C(\O)CN | 312 ± 9 | -118 ± 2
C[C@H]1O[C@@H]1C(=O)CN -> C=CO/C=C(/O)CN | 332 ± 2 | +37 ± 2
CC1(C)C=C(C=S)C1=S -> CC(C)=CC(=C=S)C=S | 117 ± 3 | -20 ± 3
CC1(C)C=C(C=S)C1=S -> CC1(C)[C@H]2C3=CSS[C@@]321 | 163 ± 3 | +143 ± 3
CC1(C)C=C(C=S)C1=S -> C[C@]12C[C@H]1/C(=C\S)C2=S | 251 ± 3 | +27 ± 3
CC[C@]1(C)C[C@H]1[C@@H](C)Br -> Br.C=C[C@@H]1C[C@@]1(C)CC | 189 ± 3 | +97 ± 3
CC[C@]1(C)C[C@H]1[C@@H](C)Br -> CC/C(C)=C(\C)C(C)Br | 324 ± 3 | -25 ± 3
C[C@](Cl)(/C=N/F)[C@@H](N)CN -> C[C@](Cl)(C#N)[C@@H](N)CN.F | 207 ± 3 | -169 ± 3
C[C@](Cl)(/C=N/F)[C@@H](N)CN -> CC(Cl)(C=N)/C=N/F.CN | 329 ± 9 | +95 ± 3
CN1CC=C(CO)C1O -> CNC/C=C(\C=O)CO | 147 ± 3 | +41 ± 3
CN1CC=C(CO)C1O -> CN1C[C@H]2[C@H](CO)[C@]21O | 311 ± 3 | +163 ± 3
CN1CC=C(CO)C1O -> CN(C=O)C/C=C/CO | 312 ± 3 | -15 ± 3
CN1CC=C(CO)C1O -> CN1CC[C@]2(CO)O[C@H]12 | 316 ± 3 | +40 ± 3
CN1CC=C(CO)C1O -> C=O.CN1CC=CC1O | 419 ± 3 | +94 ± 3
CCCCNC=C=N -> CCCC/N=C/C=N | 202 ± 2 | -80 ± 2
CCCCNC=C=N -> C=CCC.N=CC=N | 224 ± 2 | +17 ± 2
CCCCNC=C=N -> CCC1CNC=C1N | 335 ± 2 | -113 ± 2